Lowest calculated barriers found (gas phase, electronic energies; reactants and products apart; closed-shell steps only)

Start: C=C[C@@]1(F)[C@H](C)[C@H]1O
1. C/C=C(/F)C(C)C=O; ΔE = -20.0 ± 0.6 kcal/mol; barrier 44.8 ± 2.1 kcal/mol

Start: C[C@@H]1CC[C@@H](F)[C@@]1(F)CO
1. C[C@@H]1CC=C[C@@]1(F)CO.F; ΔE = 12.2 ± 0.7 kcal/mol; barrier 56.2 ± 0.7 kcal/mol  (loss of hydrogen fluoride)
2. CC1CCC(F)=C1CO.F; ΔE = 15.3 ± 0.7 kcal/mol; barrier 57.1 ± 0.7 kcal/mol  (loss of hydrogen fluoride)
3. C[C@@]1(F)CC[C@@H](F)[C@@H]1CO; ΔE = -3.2 ± 0.7 kcal/mol; barrier 64.6 ± 0.8 kcal/mol

Start: CC1=CO[C@@H](O)[C@@H]1C
1. C[C@H](C=O)[C@@H](C)C=O; ΔE = 1.2 ± 0.3 kcal/mol; barrier 44.2 ± 0.4 kcal/mol
2. C/C(=C/O)C(C)C=O; ΔE = 6.1 ± 0.3 kcal/mol; barrier 44.5 ± 0.3 kcal/mol

Start: C#CC1NN1
1. C#C[CH-][NH+]=N; ΔE = -2.2 ± 0.4 kcal/mol; barrier 41.4 ± 0.4 kcal/mol  (ring opening)
2. C=C1C2NN12; ΔE = 14.2 ± 0.4 kcal/mol; barrier 92.1 ± 0.3 kcal/mol
3. C#C.C1=NN1; ΔE = 37.5 ± 0.3 kcal/mol; barrier 99.0 ± 0.4 kcal/mol  (loss of acetylene)

Start: C=C1CCO1.N[C@@]1(F)C[C@@H]1Cl
1. C[C@]1(N[C@@]2(F)C[C@@H]2Cl)CCO1; ΔE = -23.6 ± 0.8 kcal/mol; barrier 51.3 ± 0.8 kcal/mol  (addition)
2. F[C@]1(NC[C@@H]2CCO2)C[C@@H]1Cl; ΔE = -13.0 ± 0.8 kcal/mol; barrier 86.0 ± 0.8 kcal/mol  (addition)

Start: CC(CF)CP.C[C@@H]1N=N[C@H]1O
1. C[C@@H](CF)CPN1N[C@@H](C)[C@@H]1O; ΔE = -25.6 ± 0.8 kcal/mol; barrier 31.3 ± 0.9 kcal/mol  (addition)